Computed reactions and their energies (gas phase, electronic energies; products apart; ±0.6 kcal/mol)

**O=NSC1=NNCC1S**

| product | reaction energy (kcal/mol) | kind |
|---|---|---|
| O=NSC1CNN=C1S | 0.2 |  |
| [O-][NH+]1SC2=NNCC2S1 | 26.1 |  |
| O/N=S1\SC2CNN=C21 | 34.0 |  |
| O=NSc1cc[nH]n1.S | -6.3 | loss of hydrogen sulfide |
| O=NS[C@@]12NNC[C@@H]1S2 | 10.4 |  |
| ON1S[C@@]12N=NC[C@H]2S | 16.5 |  |
| CN/N=C(\C=S)SN=O | 23.5 |  |